Computed activation energies (gas phase, electronic energies; closed-shell steps only)

reaction, barrier (kcal/mol)
C=C(O)/C(C)=C1\NC1C >> C/C=C1/NCC(O)=C1C  39.3 ± 2.1
C=C(O)/C(C)=C1\NC1C >> C=C(O)C(C)=C=NCC  57.4 ± 0.6
C=C(O)/C(C)=C1\NC1C >> CC(=O)[C@H](C)C1=N[C@H]1C  69.2 ± 0.6
C/C=C/CCOC(C)SC >> C/C=C/CCO.C=CSC  70.3 ± 0.7
C/C=C/CCOC(C)SC >> C/C=C/CCOCC.C=S  73.8 ± 2.1
C/C=C/CCOC(C)SC >> C/C=C/CC=O.C[CH-][SH+]C  75.3 ± 0.7
C/C=C/CCOC(C)SC >> CC[C@H]1CCO[C@]1(C)SC  90.0 ± 0.7